Loss of formaldehyde: 15 computed examples (electronic energies, gas phase; products apart, ions in contact; closed-shell steps only; from a machine-learned potential, ±0.6 kcal/mol)

(reaction energy; kcal/mol)
COC(CF)C(C)=O>>C/C(O)=C/CF.C=O  17
C=CC(=[NH2+])OCOC>>C=CC(=O)[NH2+]C.C=O  12
C=C(C)N(C)CO>>C=O.CN=C(C)C  15
CO[SiH2]C#CC(C)(OC)OC>>C=O.CO[SiH2]C=C=C(C)OC  18
OC[C@H]1CC=C=C[C@H]1F>>C=O.FC1C=C=CCC1  19
COC(=O)/N=C(\C)CO>>C=O.CC(CO)N=C=O  19
COCC(C)(C)CCN>>C=O.CC(C)(C)CCN  9
C=NC1(O)CON(C)C1>>C=O.CN1CN=C(O)C1  -25
COC1C=NOCC1>>C1=CNOCC1.C=O  19
C=C[C@]1(O)C(=C)[C@]1(C)CO>>C=CC1(O)C(C)=C1C.C=O  22
CO[C@H]1C=NO[C@@](O)(Br)[C@H]1C>>C=O.C[C@H]1C=CNO[C@@]1(O)Br  15
C/C=C(\C)N(OC)SCC>>C=O.CCS/N=C(/C)CC  -30
COC/[O+]=C(\Cl)Cc1cccs1>>C/[O+]=C(/Cl)Cc1cccs1.C=O  7
CC(=N)C(C)C(=O)CO>>C=O.CC(=N)C(C)C=O  27
CCON=C=C(C)OC>>C=O.CC#CNOCC  27